[4+2] cycloaddition: 6 computed examples (gas phase, electronic energies; relative to separate molecules; machine-learned potential, ±0.8 kcal/mol)

(barrier; kcal/mol)
C=CC(=C)C=N.ClCN1C=CS1>>N=CC1=CC[C@H]2SN(CCl)[C@H]2C1  22
C#CC(=C)SN.O/C=C\P>>NSC1=C=C[C@H](P)[C@H](O)C1  30
CC1C=NC=N1.N=CC(O)F>>C[C@H]1[C@@H]2N=CN1N[C@H]2[C@H](O)F  32
C=NC#CCl.COC(=O)CF>>COC1(CF)OCN=C=C1Cl  33
C=CC(=C)C.CC(=O)OO>>CC1=CCC(C)(OO)OC1  39
C=NC#CCl.COC(=O)CF>>COC1(CF)CN=C=C(Cl)O1  42